Computed reactions, easiest found (gas phase, electronic energies; closed-shell steps only; from a machine-learned potential)

OC=C=NC#CNC=C=S
* O=CC1=NC/1=C\NC=C=S, ΔE = -13.2 ± 0.7 kcal/mol, barrier 45.8 ± 0.7 kcal/mol
* O/C=c1/nc2c(s1)=CN=C2, ΔE = -93.1 ± 0.8 kcal/mol, barrier 62.5 ± 0.8 kcal/mol
C=C[C@@H]1OCC[Si@]1(C)Br
* C=[Si](Br)CCO/C=C/C, ΔE = +40.8 ± 0.6 kcal/mol, barrier 58.4 ± 0.6 kcal/mol
* C/C=C/[Si](C)(Br)CC=O, ΔE = -12.6 ± 0.7 kcal/mol, barrier 59.3 ± 0.7 kcal/mol
* C[Si@]1(Br)CCC[C@@H]1C=O, ΔE = -25.4 ± 0.6 kcal/mol, barrier 64.4 ± 0.6 kcal/mol
* C[Si]1(Br)CC=COCC1, ΔE = -9.0 ± 0.6 kcal/mol, barrier 67.6 ± 0.6 kcal/mol  ([1,3] shift of a group)
* C=C[C@H](O)[Si@@](C)(Br)C=C, ΔE = +7.4 ± 0.7 kcal/mol, barrier 72.1 ± 0.6 kcal/mol
* C=CC(=O)[Si](C)(Br)CC, ΔE = -5.6 ± 0.6 kcal/mol, barrier 74.0 ± 2.1 kcal/mol
* C=C=C[Si](C)(Br)CCO, ΔE = +11.0 ± 0.7 kcal/mol, barrier 74.6 ± 0.6 kcal/mol
* C[C@H]1[C@H]2CO[C@@H]1[Si@@]2(C)Br, ΔE = +9.8 ± 0.6 kcal/mol, barrier 97.0 ± 0.7 kcal/mol